Computed activation energies (electronic energies, gas phase; closed-shell steps only; machine-learned potential)

Reactant: O=C(O)C[C@H]1[C@@H]2[C@@H](c3cccs3)[C@H]12
Product: C[C@H]1[C@@H]2[C@@H](c3cccs3)[C@H]12.O=C=O
Barrier: 75 ± 1 kcal/mol

Reactant: C=CC(Br)=C=O
Product: O=C1CC=C1Br
Barrier: 27 ± 1 kcal/mol

Reactant: C=CC(Br)=C=O
Product: C=C=C(Br)C=O
Barrier: 65 ± 1 kcal/mol

Reactant: C=CC(Br)=C=O
Product: C#C.OC#CBr
Barrier: 92 ± 1 kcal/mol

Reactant: CN(C)[C@H]1[C@@H]2[C@@H](c3ccc(F)cc3)[C@@H]21
Product: CN(C)C1=CC(c2ccc(F)cc2)C1
Barrier: 90 ± 2 kcal/mol

Reactant: O=C[C@H]1[C@@H]2[C@@H](CCl)[C@H]12
Product: O=C/C=C\C=C\CCl
Barrier: 50 ± 2 kcal/mol

Reactant: O=C[C@H]1[C@@H]2[C@@H](CCl)[C@H]12
Product: ClC[C@@H]1[C@H]2C=CO[C@H]21
Barrier: 54 ± 2 kcal/mol

Reactant: O=C[C@H]1[C@@H]2[C@@H](CCl)[C@H]12
Product: O/C=C1/[C@@H]2[C@@H](CCl)[C@H]12
Barrier: 78 ± 1 kcal/mol